Calculated relative energies of isomers, kcal/mol (gas phase, electronic energies; best shapes found; machine-learned potential, ±0.7 kcal/mol)

CCC(C)(C)CC(=N)CF  0.0
CCC(C)(C)C/C(N)=C\F  5.3
CCC(C)(C)/C=C(/N)CF  5.8